Easiest reactions found, calculated (gas phase, no zero-point energy; reactants and products apart; closed-shell steps only)

**CC[C@]1(F)C[C@@H](C)S1**
* CCC1=CC(C)S1.F, Ea = 52.5 ± 0.6 kcal/mol   ΔE 17.4 ± 0.6 kcal/mol
* C/C=C1\CC(C)S1.F, Ea = 53.0 ± 0.6 kcal/mol   ΔE 15.8 ± 0.6 kcal/mol
* C=CC.CCC(F)=S, Ea = 57.8 ± 2.1 kcal/mol   ΔE 24.1 ± 0.6 kcal/mol
* C=CCC(F)(S)CC, Ea = 58.6 ± 2.1 kcal/mol   ΔE 7.0 ± 0.6 kcal/mol
* C/C=C(\F)CC(C)S, Ea = 59.6 ± 2.1 kcal/mol   ΔE 5.0 ± 0.6 kcal/mol
* C=C(F)CC.CC=S, Ea = 59.8 ± 2.1 kcal/mol   ΔE 29.2 ± 0.6 kcal/mol
**CCN1NCCC1=O**
* C=C.OC1=NNCC1, Ea = 60.3 ± 0.6 kcal/mol   ΔE 32.7 ± 0.6 kcal/mol
* CCOC1=NNCC1, Ea = 75.2 ± 0.6 kcal/mol   ΔE 14.1 ± 0.6 kcal/mol
* CCN1NCC=C1O, Ea = 75.9 ± 0.6 kcal/mol   ΔE 25.9 ± 0.6 kcal/mol
* C/C=N/C(=O)CCN, Ea = 79.1 ± 0.6 kcal/mol   ΔE -6.1 ± 0.6 kcal/mol
* CCN1N2CCC12O, Ea = 94.7 ± 0.6 kcal/mol   ΔE 48.2 ± 0.6 kcal/mol
**CC[C@H](O)S[C@H]1CO1**
* CCC(O)SCC=O, Ea = 52.2 ± 2.1 kcal/mol   ΔE -22.2 ± 0.6 kcal/mol
* CCC=O.SC1CO1, Ea = 53.0 ± 0.6 kcal/mol   ΔE 16.1 ± 0.6 kcal/mol
* C/C=C/SC1CO1.O, Ea = 72.6 ± 0.6 kcal/mol   ΔE 14.8 ± 0.6 kcal/mol
**C=C1C[C@H]2O[C@@H]12.CC1=C2SC12C**
* C=C1CC2OC3(C)C(C)=[C-][S+]3C12, Ea = 40.8 ± 2.2 kcal/mol   ΔE -48.1 ± 0.9 kcal/mol